Calculated reactions, lowest barriers found (gas phase, no zero-point energy; relative to separate molecules; products apart, ions in contact; closed-shell steps only; ±3 kJ/mol)

product, barrier, reaction energy (kJ/mol)

CC[C@H](O)[C@@H](C)SC
CC/C=C(/C)SC.O	296	+55  (loss of water)
C/C=C/C(C)SC.O	306	+55  (loss of water)
CCC=O.CCSC	374	+68
CC.CSC(C)C=O	400	+59  (loss of ethane)

COC(=O)C(O)COP(=O)(O)O
COC(=O)C1COP(O)(O)(O)O1	115	+35
CO/C(O)=C(\O)COP(=O)(O)O	172	+94
CO[C@]1(O)O[C@@H]1COP(=O)(O)O	202	+159
COC(=O)C(O)C[OH+]P(=O)([O-])O	206	+129  ([1,3] hydrogen shift)
CO.O=CCOP(=O)(O)O.[C-]#[O+]	245	+148
COC(=O)C1COP(=O)(O)O1.O	252	+66  (loss of water)

C1=NC12CCS2.CNC(=O)S
CNC(=S)O[C@H]1N[C@@]12CCS2	52	-69  (addition)

CC[C@]1(NC)[C@@H](Cl)N1S
CCC(/C=N\S)=N\C.Cl	44	-25  (loss of hydrogen chloride)
CCC(S)(/N=C/Cl)NC	164	-93
CCC(=[N+]=CCl)NC.[SH-]	167	+82